Lowest calculated barriers found (gas phase, electronic energies; relative to the pair in contact; products in contact)

Reactant: C=C=CN(C)C.[O-]O
Product: C=C=[C-]N(C)C.OO
Barrier: 3.1 ± 0.6 kcal/mol
Reaction energy: +0.2 ± 0.6 kcal/mol

Reactant: C=C=CN(C)C.[O-]O
Product: C#C[CH-]N(C)C.OO
Barrier: 8.4 ± 0.6 kcal/mol
Reaction energy: +3.4 ± 0.6 kcal/mol

Reactant: C=C=CN(C)C.[O-]O
Product: C=C([CH-]N(C)C)OO
Barrier: 13.4 ± 0.6 kcal/mol
Reaction energy: -10.9 ± 0.6 kcal/mol

Reactant: C=C=CN(C)C.[O-]O
Product: CN(C)/C=[C-]\COO
Barrier: 15.2 ± 0.6 kcal/mol
Reaction energy: +14.6 ± 0.6 kcal/mol

Reactant: C=C=CC1CO1.[BH4-]
Product: B.C=C/C=C/C[O-]
Barrier: 19.9 ± 0.5 kcal/mol
Reaction energy: -1.2 ± 0.5 kcal/mol

Reactant: C=C=CC1CO1.[BH4-]
Product: B.C=C=CCC[O-]
Barrier: 20.8 ± 0.5 kcal/mol
Reaction energy: +4.7 ± 0.5 kcal/mol

Reactant: C=C=CC1CO1.[BH4-]
Product: B.C=C=CC([CH2-])O
Barrier: 44.8 ± 0.6 kcal/mol
Reaction energy: +34.7 ± 2.1 kcal/mol

Reactant: C#CCC=C=C.C[S-]
Product: C#CC/C=C(/[CH2-])SC
Barrier: 7.3 ± 0.6 kcal/mol
Reaction energy: -3.2 ± 0.6 kcal/mol

Reactant: C#CCC=C=C.C[S-]
Product: C=C=CC/[C-]=C\SC
Barrier: 13.8 ± 0.6 kcal/mol
Reaction energy: +8.6 ± 0.6 kcal/mol

Reactant: C#CCC=C=C.C[S-]
Product: [CH-]=C(CC=C=C)SC
Barrier: 13.8 ± 0.6 kcal/mol
Reaction energy: +8.3 ± 0.6 kcal/mol

Reactant: C#CCC=C=C.C[S-]
Product: C#CCC([C-]=C)SC
Barrier: 14.5 ± 0.6 kcal/mol
Reaction energy: +14.2 ± 0.6 kcal/mol

Reactant: C=C=CP(C)C.[BH4-]
Product: [BH3-]C/C=C/P(C)C
Barrier: 18.4 ± 0.5 kcal/mol
Reaction energy: -38.3 ± 0.5 kcal/mol

Reactant: C=C=CP(C)C.[BH4-]
Product: B.[CH2-]/C=C\P(C)C
Barrier: 18.5 ± 0.5 kcal/mol
Reaction energy: +7.7 ± 0.5 kcal/mol

Reactant: C=C=CP(C)C.[BH4-]
Product: B.C/[C-]=C/P(C)C
Barrier: 24.3 ± 0.5 kcal/mol
Reaction energy: +22.8 ± 0.5 kcal/mol

Reactant: C=C=CP(C)C.[BH4-]
Product: B.C.C=[C-]/C=P/C
Barrier: 51.5 ± 0.5 kcal/mol
Reaction energy: +35.6 ± 0.5 kcal/mol